Isomers by computed energy, kJ/mol (gas phase, no zero-point energy; best shapes found; machine-learned potential)

isomer,energy
CCC1=C(F)SSN(C)C1,0
C[C@H]1SN(C)C[C@H]1C(F)=S,7 ± 3
C/C=C1\CN(C)SC1(F)S,36 ± 3
C/C=C(\CN(C)S)C(F)=S,58 ± 3
C=C/C(C[NH+](C)S)=C(\F)[S-],127 ± 3
CC/C(C[N+](C)=S)=C(/F)[S-],135 ± 9
C=[N+](S)C/C(CC)=C(\F)[S-],202 ± 3

isomer,energy
CC1CC(=O)OC(=O)N1C,0
C=CCC(=O)OC(=O)NC,69 ± 3
CC1C=C(O)OC(=O)N1C,75 ± 3
CC(C=C=O)N(C)C(=O)O,94 ± 3
C/N=C(\C)CC(=O)OC=O,118 ± 3
C/C=C/C(=O)O/C(O)=N/C,119 ± 3
C=CCC(=O)O/C(O)=N/C,155 ± 3

isomer,energy
C[C@H]1NCO[C@]1(F)SN,0
C[C@]1(F)NCO[C@H]1SN,7 ± 3
CC(F)(C=O)NCSN,21 ± 3
C=N[C@](C)(F)[C@@H](O)SN,40 ± 3
CC(F)(C=O)NC[NH2+][S-],81 ± 3
C=C(F)C(OCN)SN,96 ± 3

isomer,energy
[NH-]/C=C(Cl)/[S+]=C1\C=C=CC1,0
N/C=C(\Cl)SC1=CCC#C1,42 ± 9
N/C=C(\Cl)SC1C#CC=C1,52 ± 9
N/C=C(\Cl)SC1=C=C=CC1,85 ± 9

isomer,energy
CC1=CC[SiH2]CC(=O)C1,0
C=C1CC[SiH2]CC(=O)C1,14 ± 3
O=C1C[SiH2]CC[C@H]2C[C@@H]12,36 ± 3
C=C1CC[SiH2]CC1C=O,48 ± 3
C=C1C=C(O)C[SiH2]CC1,55 ± 3
C=C(C)CC[SiH2]C=C=O,76 ± 3
C1=C2C[SiH2]CCC1CO2,83 ± 3

isomer,energy
COC1=NCCN=C1,0
COC1(C#N)CCN1,63 ± 2
COC1=C=NCCN1,207 ± 2